Calculated reactions, lowest barriers found (gas phase, electronic energies; products in contact; from a machine-learned potential, ±0.5 kcal/mol)

Reactions of C#CCC(C)(N)[O-]

| product | barrier (kcal/mol) | reaction energy (kcal/mol) | kind |
|---|---|---|---|
| CC(N)=O.[CH-]=C=C | 11.8 | -8.3 | dissociation |
| CC1(N)C[C-]=CO1 | 18.7 | 4.7 | ring closure (ring of 5) |
| [CH-]=C1CC(C)(N)O1 | 21.5 | 20.1 | ring closure (ring of 4) |
| [C-]#CCC(C)(N)O | 29.2 | -0.4 | [1,5] hydrogen shift |
| [CH-]=C=CC(C)(N)O | 32.2 | 6.4 | [1,3] hydrogen shift |
| C#CCC([CH2-])(N)O | 43.5 | 28.2 | [1,3] hydrogen shift |